Hydrogen shift: 6 computed examples (gas phase, no zero-point energy; closed-shell steps only)

barrier, reaction energy in eV
CNCN1C=CCP1 | CNC[N+]1=CCC[P-]1 | 1.72 ± 0.02 | 0.62 ± 0.02
Cc1c[nH][nH]c2c([nH]1)CON2 | Cc1c[nH][n-]c2c([nH]1)CO[NH2+]2 | 2.34 ± 0.03 | 1.42 ± 0.03
CC1=CNC(=O)CC1=O | CC1C=[NH+]C(=O)C=C1[O-] | 2.72 ± 0.03 | 1.34 ± 0.03
O=C1C=COCN1O | [O-]C1=CCOC=[N+]1O | 2.87 ± 0.02 | 1.01 ± 0.02
CC1=CNC(=O)CC1=O | CC1=C[NH2+]C(=O)C=C1[O-] | 3.01 ± 0.03 | 1.56 ± 0.03
Nc1ccc(/C=C\O)cc1 | [NH2+]=C1C=CC(/C=C\[O-])=CC1 | 3.17 ± 0.03 | 2.34 ± 0.09